Isomers, calculated energies in eV (gas phase, electronic energies; best shapes found)

isomer,energy
COc1ccc(Cl)nc1,0.00
CC1=NC(Cl)=CCC1=O,0.28 ± 0.03
[C-]#[N+]/C(Cl)=C\C=C\OC,2.27 ± 0.03
CO[C]C1=NC(Cl)=CC1,3.21 ± 0.03
COC1=C=NC(Cl)=CC1,3.22 ± 0.03
C=C/C(Cl)=N\C#COC,3.28 ± 0.03
COC1=CCC(Cl)=N[C]1,3.46 ± 0.03

isomer,energy
C[C@H]1NBN=CC(C)(C)[C@H]1C,0.00
C[C@H]1NBC(=N)C(C)(C)[C@H]1C,0.16 ± 0.03
C=CC(C)(C)C(=N)BNCC,1.20 ± 0.03
C[C@H]1NB=C(N)C(C)(C)[C@H]1C,2.67 ± 0.09